Calculated reactions, lowest barriers found (electronic energies, gas phase; ±3 kJ/mol)

**C=CC(C)(C)CC(C)N=O**
  CC1=NOC(C)C(C)(C)C1   reaction energy -132 kJ/mol, activation energy 153 kJ/mol
  C=CC(C)(C)C/C(C)=N/O   reaction energy -75 kJ/mol, activation energy 275 kJ/mol